Calculated reactions (electronic energies, gas phase)

reaction, barrier (kcal/mol)
BCOC(=O)N(C)[SiH3]>>C[N+]1([SiH3])[BH2-]COC1=O  17 ± 1
BCOC(=O)N(C)[SiH3]>>BCO/C(=N\C)O[SiH3]  19 ± 1
BCOC(=O)N(C)[SiH3]>>C/[N+]([SiH3])=C1/O[BH2-]CO1  29 ± 1
BCOC(=O)N(C)[SiH3]>>BCO[SiH3].CN=C=O  31 ± 1
BCOC(=O)N(C)[SiH3]>>C[N+]1([SiH3])C[BH2-]OC1=O  49 ± 1
BCOC(=O)N(C)[SiH3]>>BCOC=O.C=N[SiH3]  106 ± 1
CC1=C(S)CCON1C>>C=C(S)/C(C)=N/C.C=O  24 ± 1
CC1=C(S)CCON1C>>CN1OCC[C@H]2S[C@]21C  42 ± 1
CC1=C(S)CCON1C>>C=C/C(S)=C(/C)N(C)O  65 ± 2
CC(=N)OC(=S)C(C)C>>CC(=N)SC(=O)C(C)C  24 ± 1
CC(=N)OC(=S)C(C)C>>CC(=O)NC(=S)C(C)C  28 ± 1
CC(=N)OC(=S)C(C)C>>CC(=[NH2+])OC([S-])=C(C)C  34 ± 1
CC(=N)OC(=S)C(C)C>>CC(=N)OC(S)=C(C)C  64 ± 1
CC(=N)OC(=S)C(C)C>>CC(C)=C1OC(C)NS1  77 ± 2